Computed reactions, easiest found (gas phase, no zero-point energy; machine-learned potential)

From CN1CC(=N)NCO1

| product | reaction energy (kJ/mol) | barrier (kJ/mol) | kind |
|---|---|---|---|
| CN1CC(N)=NCO1 | -18 ± 2 | 204 ± 2 | [1,3] hydrogen shift |
| CNCC(=N)NC=O | -181 ± 2 | 233 ± 9 |  |
| C=NOCNC(=C)N | 51 ± 2 | 263 ± 2 |  |
| C=NCC(=N)NCO | -116 ± 2 | 267 ± 2 |  |
| CN1C=C(N)NCO1 | 33 ± 2 | 287 ± 2 | [1,3] hydrogen shift |